Computed activation energies (gas phase, electronic energies; from a machine-learned potential, ±0.7 kcal/mol)

Reactions of CC1=CCC(CON)=NO1

| product | barrier (kcal/mol) | kind |
|---|---|---|
| C=CC(C)=O.N#CCON | 24.4 | retro-[4+2] cycloaddition |
| C=C=CC/C(CON)=N\O | 81.2 |  |
| C#CC.C=C(CON)N=O | 84.3 | retro-[4+2] cycloaddition |


Reactions of CC1(N=C=O)CNC=C1F

| product | barrier (kcal/mol) | kind |
|---|---|---|
| CC1=C(F)C(OC#N)NC1 | 25.0 | [3,3] sigmatropic shift |
| CC1=C(F)C=NC1.N=C=O | 31.0 | loss of isocyanic acid |
| C[C@]12CN=C[C@@]1(F)N2C=O | 66.0 |  |